Computed barriers and reaction energies (gas phase, no zero-point energy; reactants and products apart; closed-shell steps only; machine-learned potential)

C1=NSC(=[S:3])[N:2]([CH3:1])C1 → C1=NSC([S:3][CH3:1])=[N:2]C1 ([1,3] shift of a group): broken C1-N2; formed C1-S3; barrier 64.1 ± 0.6 kcal/mol, energy change 2.6 ± 0.6 kcal/mol

C[N:1]1C(=[S:4])[S:3]N=C[CH2:2]1 → C/[N:1]=C1\[S:3](=N/C=[CH2:2])[S:4]1 ([3,6] sigmatropic shift): broken N1-C2; formed S3-S4; barrier 70.8 ± 2.1 kcal/mol, energy change 48.4 ± 0.6 kcal/mol

CN1[CH2:1]C=NS[C:2]1=S → C[N+]1=[CH:1]C=NS[CH:2]1[S-] (hydrogen shift): broken C1-H3; formed C2-H3; barrier 74.7 ± 0.6 kcal/mol, energy change 30.8 ± 0.6 kcal/mol

S=C1S[N:4]=C[CH2:3][N:2]1[CH3:1] → S=C(S[NH:4]C=[CH2:3])[N:2]=[CH2:1] (rearrangement): broken C1-H5, N2-C3; formed N4-H5; barrier 76.5 ± 0.6 kcal/mol, energy change 24.9 ± 0.6 kcal/mol

NC[C:2](CN)([CH3:1])[F:3] → NC[C:2](CN)=[CH2:1].[FH:3] (loss of hydrogen fluoride): broken C1-H4, C2-F3; formed F3-H4; barrier 53.8 ± 0.5 kcal/mol, energy change 19.1 ± 0.5 kcal/mol

C[C:1](CN)([F:2])[CH2:3]N → C/[C:1](CN)=[CH:3]/N.[FH:2] (loss of hydrogen fluoride): broken C1-F2, C3-H4; formed F2-H4; barrier 56.0 ± 0.5 kcal/mol, energy change 12.3 ± 0.5 kcal/mol

NC[C:2](F)([CH3:1])[CH2:3][NH2:4] → NC[C:2](F)([CH2:3][CH3:1])[NH2:4] (rearrangement): broken C1-C2, C3-N4; formed C1-C3, C2-N4; barrier 125.2 ± 0.5 kcal/mol, energy change -9.2 ± 0.5 kcal/mol

C/N=[C:1]1\[NH:2][SiH2:3][C:4]1=O → C/N=[CH:1]\[N:2]=[SiH2:3].[O+]#[C-:4] (loss of carbon monoxide): broken C1-C4, N2-H5, Si3-C4; formed C1-H5; barrier 85.5 ± 0.5 kcal/mol, energy change 27.8 ± 0.5 kcal/mol

C/N=[C:1]1\[NH:2][SiH2:3][C:4]1=O → CN=[C:1]=[N:2][SiH3:3].[O+]#[C-:4] (loss of carbon monoxide): broken C1-C4, N2-H5, Si3-C4; formed Si3-H5; barrier 86.1 ± 0.5 kcal/mol, energy change -3.8 ± 0.5 kcal/mol

C[C@H]1C[C@H]2CC[Si@:1]1([CH3:2])[CH2:3]2 → C[C@H]1C[C@H]([CH3:3])CC[Si:1]1=[CH2:2] (rearrangement): broken Si1-C3, C2-H4; formed C3-H4; barrier 83.5 ± 0.6 kcal/mol, energy change 34.3 ± 0.6 kcal/mol

C[C@H:1]1C[C@H]2CC[Si@:2]1([CH3:3])C2 → C[CH2:1]CC1CC[Si:2](=[CH2:3])C1 (rearrangement): broken C1-Si2, C3-H4; formed C1-H4; barrier 86.8 ± 0.7 kcal/mol, energy change 36.5 ± 0.6 kcal/mol

C[C@H]1C[C@H]2C[CH2:1][Si@:2]1(C)[CH2:3]2 → C[C@H]1C[C@H]([CH3:3])C[CH:1]=[Si:2]1C (rearrangement): broken C1-H4, Si2-C3; formed C3-H4; barrier 91.7 ± 0.7 kcal/mol, energy change 33.1 ± 0.6 kcal/mol

C[C@H:1]1C[C@H]2CC[Si@:2]1(C)[CH2:3]2 → C[CH2:1]CC1CC[Si:2](C)=[CH:3]1 (rearrangement): broken C1-Si2, C3-H4; formed C1-H4; barrier 100.1 ± 0.6 kcal/mol, energy change 37.9 ± 0.6 kcal/mol

C[CH2:3]C#[C:4]CN.OCC[C:1](Br)=[S:2] → C[CH:3]=C=[C:4](CN)[C:1](Br)(CCO)[SH:2] (addition): broken C3-H5; formed C1-C4, S2-H5; barrier 29.0 ± 0.8 kcal/mol, energy change -18.0 ± 0.8 kcal/mol

CC[C:2]#[C:3]CN.S=C(Br)CC[OH:1] → CC/[C:2]([O:1]CCC(=S)Br)=[CH:3]\CN (addition): broken O1-H4; formed O1-C2, H4-C3; barrier 52.0 ± 0.8 kcal/mol, energy change -31.2 ± 0.8 kcal/mol

CC[C:2]#[C:3]CN.S=C(Br)CC[OH:1] → CC/[CH:2]=[C:3](\CN)[O:1]CCC(=S)Br (addition): broken O1-H4; formed O1-C3, H4-C2; barrier 53.7 ± 0.8 kcal/mol, energy change -30.2 ± 0.8 kcal/mol

C[C:1]#C[C:2](=C=O)[S:3][CH3:4] → C[CH:1]=C=[C:2]=C=O.[S:3]=[CH2:4] (fragmentation): broken C2-S3, C4-H5; formed C1-H5; barrier 53.3 ± 0.6 kcal/mol, energy change 34.9 ± 0.6 kcal/mol

CC#C[C:1](=C=[O:2])[S:3][CH3:4] → CC#C[C:1]#C[OH:2].[S:3]=[CH2:4] (fragmentation): broken C1-S3, C4-H5; formed O2-H5; barrier 63.6 ± 0.6 kcal/mol, energy change 54.6 ± 0.6 kcal/mol

CSC([C:2]#C[CH3:1])=[C:3]=[O:4] → CSC1=[C:3]([OH:4])[C:2]1=C=[CH2:1] (rearrangement): broken C1-H5; formed C2-C3, O4-H5; barrier 72.5 ± 0.6 kcal/mol, energy change 45.7 ± 0.6 kcal/mol

CSC(C#C[CH3:1])=[C:2]=O → CSC(=C=C=[CH2:1])[CH:2]=O ([1,5] hydrogen shift): broken C1-H3; formed C2-H3; barrier 72.6 ± 0.6 kcal/mol, energy change 5.9 ± 0.6 kcal/mol

C[S:3][C:2](=C=O)C#C[CH3:1] → C[SH:3].O=C=[C:2]=C=C=[CH2:1] (loss of methanethiol): broken C1-H4, C2-S3; formed S3-H4; barrier 74.4 ± 0.6 kcal/mol, energy change 42.5 ± 0.6 kcal/mol

CC#C[C:1](=C=O)[S:2][CH3:3] → CC#C[CH:1]=C=O.[S:2]=[CH2:3] (fragmentation): broken C1-S2, C3-H4; formed C1-H4; barrier 75.3 ± 0.6 kcal/mol, energy change 27.2 ± 0.6 kcal/mol

C[Si](C)([CH2:1]N)[N:2]=O → C[Si](C)([CH:1]=[NH2+])[NH:2][O-] ([1,3] hydrogen shift): broken C1-H3; formed N2-H3; barrier 39.1 ± 2.1 kcal/mol, energy change 11.1 ± 2.1 kcal/mol

C[Si](C)(C[NH2:1])[N:2]=[O:3] → C[Si]1(C)C[NH:1][N:2]1[OH:3] (rearrangement): broken N1-H4; formed N1-N2, O3-H4; barrier 45.0 ± 2.1 kcal/mol, energy change 7.6 ± 2.1 kcal/mol

C[Si:1](CN)([CH3:2])[N:3]=[O:4] → C[Si:1]1(CN)[N:3]([CH3:2])[O:4]1 (rearrangement): broken Si1-C2; formed Si1-O4, C2-N3; barrier 46.5 ± 2.1 kcal/mol, energy change -17.3 ± 2.1 kcal/mol

CC1C([CH2:3][S:2]C(CF)=[CH2:1])=[N:4]1 → CC1C(=[CH2:3])[N:4]1[CH2:1]C(CF)=[S:2] ([3,3] sigmatropic shift): broken S2-C3; formed C1-N4; barrier 25.3 ± 0.7 kcal/mol, energy change 5.8 ± 0.7 kcal/mol

C=C(CF)SC[C:1]1=N[CH:2]1C → C=C(CF)SC[C:1]#[N+][CH-:2]C (ring opening): broken C1-C2; barrier 54.0 ± 0.7 kcal/mol, energy change 12.6 ± 0.7 kcal/mol

C=C(CF)SC[C:1]1=[N:2][CH:3]1[CH3:4] → C=C(CF)SC[C:1]#[N:2].[CH2:3]=[CH2:4] (loss of ethylene): broken C1-C3, N2-C3, C4-H5; formed C3-H5; barrier 72.7 ± 0.7 kcal/mol, energy change -8.4 ± 0.7 kcal/mol